Lowest calculated barriers found (gas phase, electronic energies; relative to separate molecules; ±0.6 kcal/mol)

product, barrier, reaction energy (kcal/mol)

Cl.c1csc(C2CO2)c1
OCC(Cl)c1cccs1	15.6	-30.7
Cl[C@@]1([C@H]2CO2)C=CCS1	33.4	4.0  (addition)
Cl[C@@H]1C=C([C@H]2CO2)SC1	34.1	0.6  (addition)
Cl[C@@]1([C@@H]2CO2)CC=CS1	36.1	4.6  (addition)
Cl[C@@H]1C=CS[C@H]1[C@@H]1CO1	37.8	1.4  (addition)
Cl[C@@H]1C=C[C@@H]([C@H]2CO2)S1	38.2	3.2  (addition)
Cl[C@@H]1CC=C([C@@H]2CO2)S1	39.0	1.4  (addition)
Cl[C@@H]1CC=C([C@H]2CO2)S1	41.1	3.5  (addition)